Lowest calculated barriers found (electronic energies, gas phase; products apart; machine-learned potential)

Reactions of C=C[C@@](C)(Br)[C@@H](N)P
- Br.C=C/C(C)=C(\N)P: activation energy 41.1 ± 0.6 kcal/mol, ΔE 13.6 ± 0.6 kcal/mol  (loss of hydrogen bromide)
- C/C(=C/CBr)C(N)P: activation energy 44.1 ± 2.1 kcal/mol, ΔE 0.3 ± 0.6 kcal/mol  ([1,3] shift of a group)
- C/C=C(\C)Br.NC=P: activation energy 45.7 ± 0.6 kcal/mol, ΔE 14.6 ± 0.6 kcal/mol
- Br.C=C=C(C)C(N)P: activation energy 55.1 ± 0.6 kcal/mol, ΔE 32.3 ± 0.6 kcal/mol  (loss of hydrogen bromide)
- C=CC(C)(Br)C=N.P: activation energy 56.5 ± 0.6 kcal/mol, ΔE 20.0 ± 0.6 kcal/mol
- C/C=C(\C)Br.N=CP: activation energy 57.2 ± 0.6 kcal/mol, ΔE 21.0 ± 0.6 kcal/mol
- C=CC(C)Br.N=CP: activation energy 101.4 ± 0.6 kcal/mol, ΔE 21.9 ± 0.6 kcal/mol

* * *

Reactions of C=CP/C(C)=C\C
- C=C[C@@]1(C)P[C@H]1C: activation energy 42.4 ± 0.5 kcal/mol, ΔE -0.8 ± 0.5 kcal/mol
- C=CP1[C@@H](C)[C@@H]1C: activation energy 48.8 ± 2.1 kcal/mol, ΔE -2.6 ± 0.5 kcal/mol
- C/C=C(C)\P=C\C: activation energy 58.0 ± 0.5 kcal/mol, ΔE -4.7 ± 0.5 kcal/mol  ([1,3] hydrogen shift)
- C#C.CCC(C)=P: activation energy 65.0 ± 0.5 kcal/mol, ΔE 39.8 ± 0.5 kcal/mol  (loss of acetylene)
- C=C1PCCC1C: activation energy 66.4 ± 2.1 kcal/mol, ΔE -18.7 ± 0.5 kcal/mol

* * *

Reactions of CCCB(N)/C(O)=N/C
- CCCB(N)O.[C-]#[N+]C: activation energy 30.1 ± 0.6 kcal/mol, ΔE -4.7 ± 0.6 kcal/mol
- CCCB(N)N(C)[C]O: activation energy 31.8 ± 0.7 kcal/mol, ΔE 10.4 ± 0.6 kcal/mol  ([1,2] shift of a group)
- C=[NH+]/C(O)=[B-](/N)CCC: activation energy 72.0 ± 0.6 kcal/mol, ΔE 30.6 ± 0.6 kcal/mol  ([1,2] hydrogen shift)